[1,4] hydrogen shift, calculated (gas phase, electronic energies; closed-shell steps only; from a machine-learned potential, ±0.6 kcal/mol)

reaction energy in kcal/mol
CP1=CC=CC=1CN>>CP1CC=C/C1=C/N  -5
CC=C=CNN>>C/C=C/[CH-][NH+]=N  -6
CCCN/C(=C\O)PN>>CCC[NH2+]/C(=C\[O-])PN  +10
C/C=C(\NS)C(C)(C)O>>CC/C(=[NH+]/[S-])C(C)(C)O  -5
C=C1CCNC=C1S>>CC1=C([S-])C=[NH+]CC1  +15
C=C=C=C(C)NS>>C=C=C/C(C)=[NH+]\[S-]  -13